Calculated reaction energies (electronic energies, gas phase; products apart; closed-shell steps only; ±0.5 kcal/mol)

Reactant: C=C([SiH2]C)C1(C)CC1
Product: C=CC(C)C(=C)[SiH2]C
Reaction energy: -3.6 kcal/mol

Reactant: C=C([SiH2]C)C1(C)CC1
Product: C=C/C(C)=C(\C)[SiH2]C
Reaction energy: -8.1 kcal/mol

Reactant: C=C([SiH2]C)C1(C)CC1
Product: C=C=C(C)CC[SiH2]C
Reaction energy: +5.0 kcal/mol

Reactant: N#CC1NOC1=O
Product: N#CC=N.O=C=O
Reaction energy: -54.7 kcal/mol

Reactant: N#CC1NOC1=O
Product: N#C/C(=C\[O-])[NH+]=O
Reaction energy: +8.6 kcal/mol

Reactant: N#CC1NOC1=O
Product: N#CC(=C=O)NO
Reaction energy: +14.5 kcal/mol

Reactant: N#CC1NOC1=O
Product: N#CC1=C(O)ON1
Reaction energy: +24.1 kcal/mol

Reactant: N#CC1NOC1=O
Product: N#C[C@@H]1N2O[C@]12O
Reaction energy: +41.2 kcal/mol

Reactant: O=CC(O)[SiH2]S
Product: O/C=C/O[SiH2]S
Reaction energy: -13.3 kcal/mol

Reactant: O=CC(O)[SiH2]S
Product: O=CC(S)[SiH2]O
Reaction energy: -19.0 kcal/mol

Reactant: O=CC(O)[SiH2]S
Product: O=C=CO.[SiH3]S
Reaction energy: +44.4 kcal/mol

Reactant: O=CC(O)[SiH2]S
Product: O=C[C@@H]1O[Si@@H]1S.[H][H]
Reaction energy: +22.7 kcal/mol

Reactant: O=CC(O)[SiH2]S
Product: O/C=C(/O)[SiH2]S
Reaction energy: +8.1 kcal/mol